Computed reactions, easiest found (gas phase, no zero-point energy; reactants and products apart; closed-shell steps only; from a machine-learned potential)

Reactant: S=C1CN2C=C(O1)O2
Product: O=C1C=NCC(=S)O1
Barrier: 0.19 ± 0.03 eV
Reaction energy: -5.74 ± 0.03 eV

Reactant: S=C1CN2C=C(O1)O2
Product: C=C=S.O=C1C=NO1
Barrier: 0.78 ± 0.02 eV
Reaction energy: -2.32 ± 0.03 eV

* * *

Reactant: C/C=C(\S)C(N)CC
Product: CCC(=S)C(N)CC
Barrier: 2.14 ± 0.02 eV
Reaction energy: -0.08 ± 0.02 eV

Reactant: C/C=C(\S)C(N)CC
Product: CC[C@H]1N[C@]1(S)CC
Barrier: 3.32 ± 0.02 eV
Reaction energy: +0.50 ± 0.02 eV

Reactant: C/C=C(\S)C(N)CC
Product: C=C/C(S)=C\CC.N
Barrier: 3.46 ± 0.03 eV
Reaction energy: +0.73 ± 0.02 eV

Reactant: C/C=C(\S)C(N)CC
Product: CC=C=C(N)CC.S
Barrier: 3.67 ± 0.02 eV
Reaction energy: +1.42 ± 0.02 eV

* * *

Reactant: CC(Br)C(F)=S.NC1=CCO1
Product: C[C@H](Br)[C@@H](F)S[C@@H]1COC1=N
Barrier: 1.08 ± 0.03 eV
Reaction energy: -1.38 ± 0.03 eV

* * *

Reactant: CN=C=C(F)Cl.Cc1nsc(C(=O)Cl)n1
Product: C[N+]#CC(F)(Cl)N1C(C)=NS/C1=C(/[O-])Cl
Barrier: 1.60 ± 0.10 eV
Reaction energy: +1.11 ± 0.10 eV

Reactant: CN=C=C(F)Cl.Cc1nsc(C(=O)Cl)n1
Product: C=N/C(=C(\F)Cl)C(O)(Cl)c1nc(C)ns1
Barrier: 1.80 ± 0.05 eV
Reaction energy: -0.97 ± 0.05 eV

Reactant: CN=C=C(F)Cl.Cc1nsc(C(=O)Cl)n1
Product: C=C1N=C(C(=O)Cl)SN1/C(=N\C)C(F)Cl
Barrier: 1.88 ± 0.05 eV
Reaction energy: -0.49 ± 0.05 eV

* * *

Reactant: CC(C)=NC(Cl)CS
Product: CC1(C)NC(Cl)CS1
Barrier: 1.51 ± 0.02 eV
Reaction energy: -0.49 ± 0.02 eV

Reactant: CC(C)=NC(Cl)CS
Product: C=S.CC(C)/N=C/Cl
Barrier: 2.30 ± 0.02 eV
Reaction energy: +1.37 ± 0.02 eV

Reactant: CC(C)=NC(Cl)CS
Product: C=C(Cl)N=C(C)C.S
Barrier: 3.44 ± 0.03 eV
Reaction energy: +0.92 ± 0.02 eV

* * *

Reactant: C[C@H]1C(O)=C(F)C[C@@H]1N
Product: CC1=CCC(F)=C1O.N
Barrier: 2.97 ± 0.03 eV
Reaction energy: +0.52 ± 0.03 eV

Reactant: C[C@H]1C(O)=C(F)C[C@@H]1N
Product: C.NC1C=C(O)C(F)=C1
Barrier: 3.62 ± 0.09 eV
Reaction energy: +0.90 ± 0.03 eV

Reactant: C[C@H]1C(O)=C(F)C[C@@H]1N
Product: CCC(N)CC(F)=C=O
Barrier: 3.91 ± 0.03 eV
Reaction energy: +1.06 ± 0.03 eV

Reactant: C[C@H]1C(O)=C(F)C[C@@H]1N
Product: CC/C(O)=C(/F)CC=N
Barrier: 4.19 ± 0.03 eV
Reaction energy: +0.47 ± 0.03 eV

Reactant: C[C@H]1C(O)=C(F)C[C@@H]1N
Product: C/C(F)=C(/O)C(C)C=N
Barrier: 4.33 ± 0.03 eV
Reaction energy: +0.41 ± 0.03 eV

Reactant: C[C@H]1C(O)=C(F)C[C@@H]1N
Product: C[C@H]1C(O)=C=C[C@@H]1N.F
Barrier: 4.85 ± 0.03 eV
Reaction energy: +2.56 ± 0.03 eV

* * *

Reactant: C=C1CCC1(F)NO[SiH3]
Product: C=C1CC/C1=N\O[SiH3].F
Barrier: 2.08 ± 0.03 eV
Reaction energy: +0.18 ± 0.03 eV

Reactant: C=C1CCC1(F)NO[SiH3]
Product: C=C1CCC1(F)N[SiH2]O
Barrier: 2.19 ± 0.03 eV
Reaction energy: -3.07 ± 0.03 eV

Reactant: C=C1CCC1(F)NO[SiH3]
Product: C=C1CCNC1(F)O[SiH3]
Barrier: 2.40 ± 0.03 eV
Reaction energy: -2.48 ± 0.03 eV

* * *

Reactant: CC1=CCC(C)C=N1
Product: CC1=CN=C(C)CC1
Barrier: 1.87 ± 0.02 eV
Reaction energy: -0.17 ± 0.02 eV

Reactant: CC1=CCC(C)C=N1
Product: CC1=NCC(C)C=C1
Barrier: 1.92 ± 0.02 eV
Reaction energy: -0.05 ± 0.02 eV

Reactant: CC1=CCC(C)C=N1
Product: C=C/C(C)=N\C=C/C
Barrier: 2.24 ± 0.02 eV
Reaction energy: +0.80 ± 0.02 eV

Reactant: CC1=CCC(C)C=N1
Product: CC1=NC[C@]2(C)C[C@H]12
Barrier: 2.62 ± 0.03 eV
Reaction energy: +0.24 ± 0.02 eV

Reactant: CC1=CCC(C)C=N1
Product: CC1=N[C@H]2[C@H](C)[C@H]2C1
Barrier: 2.64 ± 0.03 eV
Reaction energy: +0.29 ± 0.02 eV

Reactant: CC1=CCC(C)C=N1
Product: CC1=N[C@H]2C[C@H]2CC1
Barrier: 2.76 ± 0.03 eV
Reaction energy: +0.34 ± 0.02 eV

Reactant: CC1=CCC(C)C=N1
Product: CC1=NC=CCC1C
Barrier: 2.80 ± 0.02 eV
Reaction energy: -0.06 ± 0.02 eV

Reactant: CC1=CCC(C)C=N1
Product: C=C1CCC(C)C=N1
Barrier: 3.47 ± 0.02 eV
Reaction energy: +0.04 ± 0.02 eV